Easiest reactions found, calculated (gas phase, no zero-point energy; reactants and products apart; closed-shell steps only)

Reactant: C=C(O)CC(=O)CC
Product: C=C(O)CC.C=C=O
Barrier: 1.73 ± 0.01 eV
Reaction energy: 1.25 ± 0.01 eV

Reactant: C=C(O)CC(=O)CC
Product: CCC(=O)CC(C)=O
Barrier: 2.62 ± 0.02 eV
Reaction energy: -0.43 ± 0.01 eV

Reactant: C=C(O)CC(=O)CC
Product: C=C(C)O.CC=C=O
Barrier: 2.68 ± 0.01 eV
Reaction energy: 1.29 ± 0.01 eV

Reactant: C=C(O)CC(=O)CC
Product: C=C(O)C/C(O)=C\C
Barrier: 3.08 ± 0.01 eV
Reaction energy: 0.54 ± 0.01 eV

Reactant: C=C(O)CC(=O)CC
Product: CC[C@@]12C[C@]1(O)CO2
Barrier: 3.63 ± 0.09 eV
Reaction energy: 1.86 ± 0.01 eV

Reactant: C=CC1=CCN1.CCNCNO
Product: C/C=C1/NC[C@@H]1[C@H](C)NCNO
Barrier: 2.06 ± 0.09 eV
Reaction energy: -1.31 ± 0.04 eV

Reactant: CCC1=CC=NC1S
Product: CCC1=CC=[NH+]C1[S-]
Barrier: 1.27 ± 0.02 eV
Reaction energy: 0.63 ± 0.02 eV

Reactant: CCC1=CC=NC1S
Product: CCC1(S)C=CN=C1
Barrier: 1.27 ± 0.02 eV
Reaction energy: 0.22 ± 0.02 eV

Reactant: CCC1=CC=NC1S
Product: CCC1C=CN=C1S
Barrier: 1.29 ± 0.02 eV
Reaction energy: -0.04 ± 0.02 eV

Reactant: CCC1=CC=NC1S
Product: CCc1cc[nH]c1S
Barrier: 1.54 ± 0.02 eV
Reaction energy: -0.67 ± 0.02 eV

Reactant: CCC1=CC=NC1S
Product: CCc1ccn(S)c1
Barrier: 1.82 ± 0.02 eV
Reaction energy: -0.01 ± 0.02 eV

Reactant: C/C=C(/F)C[C@@H]1COC[C@H]1O
Product: CC[C@]1(F)C[C@@H]2COC[C@H]2O1
Barrier: 2.76 ± 0.03 eV
Reaction energy: -0.25 ± 0.03 eV

Reactant: C/C=C(/F)C[C@@H]1COC[C@H]1O
Product: CC=C=C[C@@H]1COC[C@H]1O.F
Barrier: 3.23 ± 0.03 eV
Reaction energy: 1.16 ± 0.03 eV

Reactant: C/C=C(/F)C[C@@H]1COC[C@H]1O
Product: C=C(C/C(F)=C\C)C(O)CO
Barrier: 3.64 ± 0.03 eV
Reaction energy: 0.35 ± 0.03 eV

Reactant: C/C=C(/F)C[C@@H]1COC[C@H]1O
Product: C/C=C(/F)CCCOCC=O
Barrier: 3.83 ± 0.03 eV
Reaction energy: 0.44 ± 0.03 eV

Reactant: C/C=C(/F)C[C@@H]1COC[C@H]1O
Product: C/C=C(/F)CC(C=O)COC
Barrier: 3.84 ± 0.03 eV
Reaction energy: 0.42 ± 0.03 eV

Reactant: C/C=C(/F)C[C@@H]1COC[C@H]1O
Product: C[C@@H]1O[C@@H]2COC[C@H]2C[C@@H]1F
Barrier: 3.88 ± 0.03 eV
Reaction energy: -0.42 ± 0.03 eV

Reactant: C/C=C(/F)C[C@@H]1COC[C@H]1O
Product: C=C(O)C(CO)C/C(F)=C\C
Barrier: 4.11 ± 0.03 eV
Reaction energy: 0.20 ± 0.03 eV

Reactant: C/C=C(/F)C[C@@H]1COC[C@H]1O
Product: C[C@H]1C[C@H]2C[C@]1(F)OC[C@H]2O
Barrier: 4.16 ± 0.09 eV
Reaction energy: -1.03 ± 0.03 eV

Reactant: C/N=C(/O)ON
Product: CNC(=O)ON
Barrier: 1.31 ± 0.02 eV
Reaction energy: -1.13 ± 0.02 eV

Reactant: C/N=C(/O)ON
Product: CN=C=O.NO
Barrier: 1.78 ± 0.02 eV
Reaction energy: -0.11 ± 0.02 eV

Reactant: CC(=S)PCS.O=C1C(=O)C1Cl
Product: C=C(PCS)S[C@@]1(O)C(=O)[C@@H]1Cl
Barrier: 0.59 ± 0.04 eV
Reaction energy: -1.01 ± 0.04 eV

Reactant: C[C@@H]1CCC(Cl)=N[C@H]1O
Product: CC(C=O)CCC(=N)Cl
Barrier: 2.01 ± 0.03 eV
Reaction energy: 0.42 ± 0.03 eV

Reactant: C[C@@H]1CCC(Cl)=N[C@H]1O
Product: CC1C=NC(Cl)=CC1.O
Barrier: 2.56 ± 0.03 eV
Reaction energy: 0.90 ± 0.03 eV

Reactant: C[C@@H]1CCC(Cl)=N[C@H]1O
Product: CC1=CN=C(Cl)CC1.O
Barrier: 3.19 ± 0.03 eV
Reaction energy: 0.62 ± 0.03 eV

Reactant: C[C@@H]1CCC(Cl)=N[C@H]1O
Product: C=CCCC(Cl)/N=C\O
Barrier: 3.67 ± 0.03 eV
Reaction energy: 0.86 ± 0.03 eV

Reactant: C[C@@H]1CCC(Cl)=N[C@H]1O
Product: CCCC/C(Cl)=N\C=O
Barrier: 3.92 ± 0.03 eV
Reaction energy: 0.45 ± 0.03 eV

Reactant: CCC(CSC)(N=O)NC
Product: C=C.CN/C(CSC)=N\O
Barrier: 1.76 ± 0.03 eV
Reaction energy: 0.18 ± 0.03 eV

Reactant: CCC(CSC)(N=O)NC
Product: CCC(/C=[S+]\C)(NC)N[O-]
Barrier: 1.81 ± 0.03 eV
Reaction energy: 1.09 ± 0.03 eV

Reactant: CCC(CSC)(N=O)NC
Product: CC/C(CSC)=N/C.N=O
Barrier: 1.84 ± 0.09 eV
Reaction energy: 0.95 ± 0.03 eV

Reactant: CCC(CSC)(N=O)NC
Product: C=[NH+]C(CC)(CSC)N[O-]
Barrier: 1.88 ± 0.09 eV
Reaction energy: 1.38 ± 0.09 eV

Reactant: CCC(CSC)(N=O)NC
Product: CC[C@@]1(NC)[C@@H](SC)N1O
Barrier: 2.54 ± 0.03 eV
Reaction energy: 0.31 ± 0.03 eV

Reactant: CCC(CSC)(N=O)NC
Product: C[NH2+]C1(CSC)CCN1[O-]
Barrier: 3.05 ± 0.03 eV
Reaction energy: 1.95 ± 0.03 eV